Computed reactions, easiest found (gas phase, electronic energies; products apart, ions in contact; closed-shell steps only; ±0.6 kcal/mol)

Start: CC1=NC(O)=C(N)C(F)CC1

| product | barrier (kcal/mol) | reaction energy (kcal/mol) | kind |
|---|---|---|---|
| CC1=CC[C@@H](F)[C@H](N)C(O)=N1 | 32.7 | -1.3 | [1,5] hydrogen shift |
| CC1CCC(F)=C(N)C(O)=N1 | 33.3 | -3.4 | [1,5] hydrogen shift |
| CC1=N[C-](O)C([NH3+])=C(F)CC1 | 76.8 | 59.0 | [1,3] hydrogen shift |
| C[C@@]12C[C@@H]1[C@H](F)[C@H](N)C(O)=N2 | 77.3 | 6.5 |  |
| C=C1CCC(F)C(N)=C=N1.O | 91.0 | 50.6 | loss of water |

* * *

Start: COCO/C(OCC1CO1)=[O+]/C

| product | barrier (kcal/mol) | reaction energy (kcal/mol) | kind |
|---|---|---|---|
| C/[O+]=C\OCC1CO1.C=O.C=O | 58.2 | 36.7 |  |

* * *

Start: BC(=C=S)CC(C)O

| product | barrier (kcal/mol) | reaction energy (kcal/mol) | kind |
|---|---|---|---|
| BC1=C(S)OC(C)C1 | 31.2 | -12.6 |  |
| BC#CS.C=C(C)O | 57.3 | 33.6 |  |
| B[C@@H]1C[C@H](C)OC1=S | 58.2 | -11.6 |  |
| B[C@@H]1C[C@@H](C)OC1=S | 58.3 | -13.0 |  |
| BC(=C)C=S.CC=O | 61.0 | 24.1 | loss of acetaldehyde |